Calculated barriers (electronic energies, gas phase; closed-shell steps only; from a machine-learned potential)

C#CC(NC)=C(C)C

| product | barrier (kJ/mol) |
|---|---|
| C=C=C(NC)C(=C)C | 193 ± 2 |
| C=C=C=C(C)C.C=N | 217 ± 2 |
| C#C[C@]1(NC)C[C@H]1C | 302 ± 2 |
| C=C1C(=C(C)C)N1C | 340 ± 9 |

C#C/C(Br)=C/O

| product | barrier (kJ/mol) |
|---|---|
| Br.C#CC=C=O | 289 ± 2 |
| OC=C=C=CBr | 292 ± 2 |
| C#CC(Br)C=O | 307 ± 2 |
| C=C=C(Br)C=O | 344 ± 2 |
| O/C=C1C=C/1Br | 366 ± 9 |
| C=C=C(Br)[C]O | 405 ± 2 |

C=NC1=COC=CO1

| product | barrier (kJ/mol) |
|---|---|
| C#C.C=NC(=O)C=O | 284 ± 3 |
| C=NC1[C]OC=CO1 | 297 ± 2 |
| C#CN=C.O=CC=O | 314 ± 2 |

F[C@]1(C#CBr)C[C@@H]1[SiH3]

| product | barrier (kJ/mol) |
|---|---|
| BrC#CC1=CC1.F[SiH3] | 198 ± 2 |
| FC(=C=CBr)CC=[SiH2] | 227 ± 2 |
| FC(Br)=C=C1CC1[SiH3] | 288 ± 2 |
| FC(=C=CBr)/C=C/[SiH3] | 354 ± 3 |

CON1CC(C)=C1F

| product | barrier (kJ/mol) |
|---|---|
| C=C(C)/C(F)=N/OC | 83 ± 2 |
| C=O.CC1CN=C1F | 120 ± 2 |

N=C(N)C(N)C=S

| product | barrier (kJ/mol) |
|---|---|
| N#CN.N/C=C\S | 150 ± 2 |
| N/C=C/S.N=C=N | 157 ± 2 |
| N=CC=S.N[C]N | 193 ± 2 |
| NC(N)=C(N)C=S | 199 ± 2 |
| N=C1N[C@H](S)[C@H]1N | 222 ± 2 |
| N=C(N)/C(N)=C\S | 224 ± 2 |
| N=C(N)[C@H]1N[C@H]1S | 288 ± 9 |
| C=S.N=CC(=N)N | 288 ± 9 |

C=C=CC(=C)COC

| product | barrier (kJ/mol) |
|---|---|
| C=C1C=C(COC)C1 | 165 ± 1 |
| C=C=CC(=C)C.C=O | 210 ± 1 |

C=C1O[C@]12OC[C@@H](O)O2

| product | barrier (kJ/mol) |
|---|---|
| C=C1OC1(O)OCC=O | 215 ± 2 |
| C=C1OC1(OC)OC=O | 383 ± 2 |